Computed barriers and reaction energies (gas phase, no zero-point energy; relative to the pair in contact; products in contact; machine-learned potential, ±0.8 kcal/mol)

C=C(C)CO[P+](O)(O)[OH:1].C=[O:2]>>C=C(C)COP(O)(O)=[O:1].C=[OH+:2]
broken O1–H3; formed O2–H3
barrier 17.1 kcal/mol; ΔE 14.9 kcal/mol